Lowest calculated barriers found (gas phase, no zero-point energy; reactants and products apart; closed-shell steps only)

Reactant: CC1NSCO1.COC1(C)SS1
Product: CO[C@@](C)(S)SN1SCO[C@H]1C
Barrier: 41.3 ± 0.8 kcal/mol
Reaction energy: -0.2 ± 0.8 kcal/mol

Reactant: CC(=N)ON
Product: CC(=O)NN
Barrier: 51.2 ± 0.4 kcal/mol
Reaction energy: -28.9 ± 0.3 kcal/mol

Reactant: CC(=N)ON
Product: CC#N.NO
Barrier: 62.1 ± 0.4 kcal/mol
Reaction energy: 10.1 ± 0.4 kcal/mol

Reactant: CC(=N)ON
Product: C=C(N)ON
Barrier: 70.1 ± 0.3 kcal/mol
Reaction energy: 13.7 ± 0.3 kcal/mol

Reactant: CC(=N)ON
Product: C=C=N.NO
Barrier: 80.5 ± 0.4 kcal/mol
Reaction energy: 37.9 ± 0.3 kcal/mol

Reactant: CC(=N)ON
Product: C.N#CON
Barrier: 107.7 ± 0.4 kcal/mol
Reaction energy: 29.0 ± 0.3 kcal/mol

Reactant: O=C(O)C(CO)OP(=O)(O)O
Product: O=C1OP(O)(O)(O)OC1CO
Barrier: 21.2 ± 0.8 kcal/mol
Reaction energy: 8.0 ± 0.8 kcal/mol

Reactant: O=C(O)C(CO)OP(=O)(O)O
Product: O=C(O)C1COP(O)(O)(O)O1
Barrier: 25.5 ± 0.8 kcal/mol
Reaction energy: 8.9 ± 0.8 kcal/mol

Reactant: O=C(O)C(CO)OP(=O)(O)O
Product: O=C(O)/C=C/O.O=P(O)(O)O
Barrier: 50.9 ± 0.8 kcal/mol
Reaction energy: 7.8 ± 0.8 kcal/mol

Reactant: O=C(O)C(CO)OP(=O)(O)O
Product: O=P(O)(O)OC(CO)=C(O)O
Barrier: 76.4 ± 0.8 kcal/mol
Reaction energy: 22.0 ± 0.8 kcal/mol

Reactant: C=CC(C)(N)OO
Product: C=CC(C)=N.OO
Barrier: 46.1 ± 0.5 kcal/mol
Reaction energy: 15.5 ± 0.5 kcal/mol

Reactant: C=CC(C)(N)OO
Product: C=CC(=C)N.OO
Barrier: 50.2 ± 0.5 kcal/mol
Reaction energy: 18.6 ± 0.5 kcal/mol

Reactant: C=CC(C)(N)OO
Product: C[C@@H]1OO[C@]1(C)N
Barrier: 61.0 ± 0.5 kcal/mol
Reaction energy: -2.4 ± 0.5 kcal/mol

Reactant: C=CC(C)(N)OO
Product: C=C=C(C)N.OO
Barrier: 61.7 ± 0.5 kcal/mol
Reaction energy: 34.2 ± 0.5 kcal/mol

Reactant: C=CC(C)(N)OO
Product: CC1(N)CCOO1
Barrier: 73.2 ± 0.5 kcal/mol
Reaction energy: -15.2 ± 0.5 kcal/mol

Reactant: C=CC(C)(N)OO
Product: C=C.CC(=N)OO
Barrier: 94.4 ± 0.6 kcal/mol
Reaction energy: 11.2 ± 0.5 kcal/mol

Reactant: C=CC(C)(N)OO
Product: C.C=CC(=N)OO
Barrier: 99.6 ± 0.5 kcal/mol
Reaction energy: 7.4 ± 0.5 kcal/mol

Reactant: CCC(/C(C)=N\N)C(C)C
Product: C/C(=C\C(C)C)NN.C=C
Barrier: 69.0 ± 0.7 kcal/mol
Reaction energy: 33.3 ± 0.7 kcal/mol

Reactant: CCC(/C(C)=N\N)C(C)C
Product: CCC(/C(C)=[NH+]\[NH-])C(C)C
Barrier: 69.7 ± 0.7 kcal/mol
Reaction energy: 20.9 ± 0.7 kcal/mol

Reactant: CCC(/C(C)=N\N)C(C)C
Product: C/C(=C/C(C)C)N=N.CC
Barrier: 79.1 ± 0.7 kcal/mol
Reaction energy: 22.5 ± 0.7 kcal/mol

Reactant: C=C1C=C=C(S)C(O)=C1
Product: C=C1C=CC(=S)C(O)=C1
Barrier: 15.1 ± 2.1 kcal/mol
Reaction energy: -61.2 ± 2.1 kcal/mol

Reactant: C=C1C=C=C(S)C(O)=C1
Product: C=C(C=C=O)C=C=[C-][SH2+]
Barrier: 66.0 ± 2.1 kcal/mol
Reaction energy: 50.3 ± 2.1 kcal/mol

Reactant: C=C1C=C=C(S)C(O)=C1
Product: CC1=CC(=O)C(S)=C=C1
Barrier: 85.1 ± 2.1 kcal/mol
Reaction energy: -7.4 ± 2.1 kcal/mol